Computed activation energies (electronic energies, gas phase; ±3 kJ/mol)

reaction, barrier (kJ/mol)
CCC(CC)/C(=N/C)ONC>>C=N.CCC(CC)C(=O)NC,140
CCC(CC)/C(=N/C)ONC>>C=N.CCC(CC)/C(O)=N/C,214